Calculated reaction energies (gas phase, no zero-point energy; products apart; closed-shell steps only)

CC[C:1]1(N)[CH2:2][CH2:3][N:4](C)[CH2:5][O:6]1 → CC[C:1](N)=[CH2:2].C[N:4]=[CH2:3].[CH2:5]=[O:6] (fragmentation): broken C1-O6, C2-C3, N4-C5; ΔE +2.21 ± 0.03 eV

CCC1(N)OC[N:2](C)C[CH2:1]1 → CCC1(N)OC[NH+:2](C)C[CH-:1]1 (hydrogen shift): broken C1-H3; formed N2-H3; ΔE +2.81 ± 0.03 eV

CN1CO[C:2](N)([CH2:1]C)[CH2:3]C1 → CN1CO[C:2](N)=[CH:3]C1.C[CH3:1] (loss of ethane): broken C1-C2, C3-H4; formed C1-H4; ΔE +0.77 ± 0.03 eV

CN1CC[C:3]([CH2:2][CH3:1])([NH2:4])OC1 → CN1CC[C:3]([CH3:1])([CH2:2][NH2:4])OC1 (rearrangement): broken C1-C2, C3-N4; formed C1-C3, C2-N4; ΔE +0.18 ± 0.03 eV

F[C@@]12C[C@@H]1[C@H]2C(=[S:1])[O:2][N:3]=S → F[C@@]12C[C@@H]1[C@H]2C([S:1][N:3]=S)=[O:2] ([1,3] shift of a group): broken O2-N3; formed S1-N3; ΔE -1.42 ± 0.09 eV

F[C@@:1]12[CH2:2][C@@H:3]1[C@H:4]2C(=S)ON=S → F/[C:1]([CH:3]=[CH2:2])=[CH:4]/C(=S)ON=S (rearrangement): broken C1-C2, C3-C4; ΔE -1.61 ± 0.03 eV

F[C@@]12[CH2:1][C@@H:2]1[C@H:3]2C(ON=S)=[S:4] → FC1(/[CH:3]=C(/ON=S)[SH:4])[CH:1]=[CH:2]1 (rearrangement): broken C1-H5, C2-C3; formed S4-H5; ΔE +0.13 ± 0.03 eV

F[C@@:1]12[CH2:2][C@@H:3]1[C@H:4]2C(=S)ON=S → F[C:1](=[CH2:2])/[CH:3]=[CH:4]/C(=S)ON=S (rearrangement): broken C1-C4, C2-C3; ΔE -1.73 ± 0.03 eV

F[C@@]12C[C@@H]1[C@H:1]2[C:2](=S)[O:3]N=[S:4] → F[C@@]12C[C@@H]1[C:1]2=[C:2]=S.N(=[O:3])[SH:4] (fragmentation): broken C1-H5, C2-O3; formed S4-H5; ΔE +1.27 ± 0.03 eV